Hydrogen transfer between molecules, calculated reaction energy (gas phase, no zero-point energy; relative to separate molecules; products in contact; machine-learned potential, ±2 kcal/mol)

(reaction energy; kcal/mol)
- C=C=C=C1SS1.O=C=C([S-])C=[OH+] → CC#CC1=[S+]S1.O=C=C([S-])C=O: +1.6
- C1NC2=C1N=NN2.C=NC(O)=C=S → C/N=C(/O)C#[S+].C1[N-]C2=C1N=NN2: +20.4
- COCN(C)P.O=C1OCC1=S → CO/C=[N+](/C)P.OC1=C([S-])CO1: +45.1
- C1COCN=N1.CC/C=N/SC → C1=N[N-]COC1.CCC/N=[S+]/C: +40.9